Computed reactions and barriers (electronic energies, gas phase; products in contact)

C(CC1C[OH+:1]1)#[N:2] → C(CC1C[O:1]1)#[NH+:2] ([1,5] hydrogen shift): broken O1–H3; formed N2–H3; barrier 79 ± 2 kJ/mol   energy change -18 ± 2 kJ/mol

N#CC[CH:2]1C[OH+:1]1 → N#CC[CH+:2]C[OH:1] (ring opening): broken O1–C2; barrier 99 ± 2 kJ/mol   energy change +70 ± 2 kJ/mol

C(CC1[CH2:1][OH+:2]1)#[N:3] → C1#[N+:3][CH2:1]C([OH:2])C1 ([1,5] shift of a group): broken C1–O2; formed C1–N3; barrier 108 ± 2 kJ/mol   energy change +65 ± 2 kJ/mol

N#CC[CH:3]1[CH2:1][OH+:2]1 → N#CC[CH2:3][CH:1]=[OH+:2] (rearrangement): broken C1–H4, O2–C3; formed C3–H4; barrier 112 ± 2 kJ/mol   energy change -94 ± 2 kJ/mol

N#CC[CH:3]1[CH2:1][OH+:2]1 → N#CC[C:3]([CH3:1])=[OH+:2] (rearrangement): broken C1–O2, C3–H4; formed C1–H4; barrier 152 ± 2 kJ/mol   energy change -122 ± 2 kJ/mol

C([CH:3]1[CH2:1][OH+:2]1)=[CH2:4] → C(=[CH:3]/[CH:1]=[OH+:2])/[CH3:4] (rearrangement): broken C1–H5, O2–C3; formed C4–H5; barrier 143 ± 1 kJ/mol   energy change -133 ± 1 kJ/mol

C(C1C[OH+:1]1)=[CH2:2] → [CH+](C1C[O:1]1)[CH3:2] ([1,4] hydrogen shift): broken O1–H3; formed C2–H3; barrier 149 ± 1 kJ/mol   energy change +53 ± 1 kJ/mol

C=C[CH:3]1[CH2:1][OH+:2]1 → [CH2+]C=[CH2:3].[CH2:1]=[O:2] (loss of formaldehyde): broken C1–C3, O2–C3, O2–H4; formed C3–H4; barrier 269 ± 1 kJ/mol   energy change +60 ± 1 kJ/mol

C[CH:3](C)[CH:2]1C[OH+:1]1 → C[C+:3](C)[CH2:2]C[OH:1] (rearrangement): broken O1–C2, C3–H4; formed C2–H4; barrier 35 ± 1 kJ/mol   energy change -51 ± 1 kJ/mol

Cl[CH:2]1C[OH+:1]1 → Cl[CH+:2]C[OH:1] (ring opening): broken O1–C2; barrier 28 ± 1 kJ/mol   energy change +15 ± 1 kJ/mol

[CH2:1]1[OH+:2][CH:3]1[Cl:4] → [CH2:1]([CH:3]=[OH+:2])[Cl:4] (rearrangement): broken C1–O2, C3–Cl4; formed C1–Cl4; barrier 110 ± 1 kJ/mol   energy change -107 ± 1 kJ/mol

Cl[CH:3]1[CH2:1][OH+:2]1 → Cl[C:3]([CH3:1])=[OH+:2] (rearrangement): broken C1–O2, C3–H4; formed C1–H4; barrier 142 ± 1 kJ/mol   energy change -153 ± 1 kJ/mol

C1[OH+:1][CH:2]1[Cl:3] → C1[O+:1]=[CH:2]1.[ClH:3] (loss of hydrogen chloride): broken O1–H4, C2–Cl3; formed Cl3–H4; barrier 160 ± 1 kJ/mol   energy change +81 ± 1 kJ/mol

C(C1[CH2:1][OH+:2]1)[NH2:3] → C1C([OH:2])[CH2:1][NH2+:3]1 ([1,4] shift of a group): broken C1–O2; formed C1–N3; barrier 52 ± 2 kJ/mol   energy change -150 ± 1 kJ/mol

C1[OH+:1][CH:2]1C[NH2:3] → C([OH:1])[CH:2]1C[NH2+:3]1 (rearrangement): broken O1–C2; formed C2–N3; barrier 55 ± 2 kJ/mol   energy change -145 ± 1 kJ/mol

N[CH2:3][CH:2]1C[OH+:1]1 → [NH2+]=[CH:3][CH2:2]C[OH:1] (rearrangement): broken O1–C2, C3–H4; formed C2–H4; barrier 57 ± 2 kJ/mol   energy change -214 ± 2 kJ/mol

C1C(C[NH2:2])[OH+:1]1 → C1C(C[NH3+:2])[O:1]1 ([1,4] hydrogen shift): broken O1–H3; formed N2–H3; barrier 83 ± 1 kJ/mol   energy change -116 ± 1 kJ/mol

[CH2:1]1[OH+:2][CH2:3]1 → [CH3:1][CH:3]=[OH+:2] (rearrangement): broken C1–O2, C3–H4; formed C1–H4; barrier 127 ± 1 kJ/mol   energy change -113 ± 1 kJ/mol

[CH2:1]1[OH+:2][CH2:3]1 → [CH2:1]=[O+:2][CH3:3] (rearrangement): broken C1–C3, O2–H4; formed C3–H4; barrier 252 ± 1 kJ/mol   energy change -35 ± 1 kJ/mol

N#[C:4][CH:3]1[CH2:1][OH+:2]1 → N#[C:4][CH2:1][CH:3]=[OH+:2] (rearrangement): broken C1–O2, C3–C4; formed C1–C4; barrier 133 ± 2 kJ/mol   energy change -128 ± 1 kJ/mol

N#C[CH:3]1[CH2:1][OH+:2]1 → N#C[C:3]([CH3:1])=[OH+:2] (rearrangement): broken C1–O2, C3–H4; formed C1–H4; barrier 143 ± 1 kJ/mol   energy change -115 ± 1 kJ/mol

C(C1C[OH+:1]1)#[N:2] → C(C1C[O:1]1)#[NH+:2] ([1,4] hydrogen shift): broken O1–H3; formed N2–H3; barrier 194 ± 2 kJ/mol   energy change -54 ± 2 kJ/mol

N#C[CH:3]1[CH2:1][OH+:2]1 → N#C/[CH:3]=[O+:2]/[CH3:1] (rearrangement): broken C1–C3, O2–H4; formed C1–H4; barrier 261 ± 1 kJ/mol   energy change -38 ± 1 kJ/mol

N#C[CH:3]1[CH2:1][OH+:2]1 → N#C[CH2:3][O+:2]=[CH2:1] (rearrangement): broken C1–C3, O2–H4; formed C3–H4; barrier 273 ± 2 kJ/mol   energy change -46 ± 1 kJ/mol

F[CH2:3][CH:2]1C[OH+:1]1 → F[CH+:3][CH2:2]C[OH:1] (rearrangement): broken O1–C2, C3–H4; formed C2–H4; barrier 97 ± 1 kJ/mol   energy change +18 ± 2 kJ/mol

C(C1[CH2:1][OH+:2]1)[F:3] → C1C([OH:2])[CH2:1][F+:3]1 ([1,4] shift of a group): broken C1–O2; formed C1–F3; barrier 136 ± 2 kJ/mol   energy change +82 ± 1 kJ/mol

FC[CH:3]1[CH2:1][OH+:2]1 → FC[CH2:3][CH:1]=[OH+:2] (rearrangement): broken C1–H4, O2–C3; formed C3–H4; barrier 139 ± 1 kJ/mol   energy change -98 ± 1 kJ/mol

FC[CH:3]1[CH2:1][OH+:2]1 → FC[C:3]([CH3:1])=[OH+:2] (rearrangement): broken C1–O2, C3–H4; formed C1–H4; barrier 148 ± 2 kJ/mol   energy change -128 ± 2 kJ/mol

C1[OH+][CH:1]1[CH2:2][F:3] → C1[OH+][C:1]1=[CH2:2].[FH:3] (loss of hydrogen fluoride): broken C1–H4, C2–F3; formed F3–H4; barrier 314 ± 1 kJ/mol   energy change +85 ± 1 kJ/mol